Calculated reaction path (gas phase, electronic energies; machine-learned potential, ±0.5 kcal/mol)

C=N/C(S)=N/C(=C)ONC → C=NC(=S)/N=C(\C)ONC ([1,5] hydrogen shift)

Reactant (Å):
C 0.878 -2.159 -2.501
N -0.279 -2.347 -2.014
C -0.674 -1.449 -1.000
S -1.342 -2.350 0.355
N -0.538 -0.196 -1.167
C -0.978 0.735 -0.226
C -2.246 0.964 0.122
O 0.000 1.577 0.226
N 1.157 0.815 0.651
C 1.503 1.341 1.962
H 1.211 -2.805 -3.305
H 1.541 -1.374 -2.143
H -1.612 -1.259 1.088
H -3.044 0.401 -0.336
H -2.475 1.764 0.808
H 1.867 1.107 -0.011
H 2.447 0.885 2.256
H 0.737 1.047 2.674
H 1.604 2.428 1.971

Transition state (Å), 14 kcal/mol above it:
C 0.909 -2.522 -1.903
N -0.355 -2.437 -1.812
C -0.853 -1.525 -0.872
S -1.781 -2.199 0.404
N -0.544 -0.266 -1.068
C -1.000 0.664 -0.217
C -2.297 0.709 0.276
O -0.127 1.534 0.308
N 1.251 1.081 0.261
C 1.820 1.515 1.528
H 1.332 -3.199 -2.636
H 1.579 -1.942 -1.269
H -2.134 -0.628 0.745
H -3.093 0.420 -0.398
H -2.524 1.466 1.012
H 1.639 1.646 -0.488
H 2.890 1.327 1.474
H 1.398 0.910 2.326
H 1.645 2.571 1.741

Product (Å), at -16 kcal/mol:
C 0.083 -3.026 -2.016
N -0.606 -2.053 -1.583
C -0.508 -1.669 -0.246
S -1.067 -2.586 0.988
N 0.103 -0.449 -0.096
C -0.557 0.631 -0.082
C -2.039 0.777 -0.199
O 0.038 1.821 0.109
N 1.477 1.727 0.206
C 1.814 1.492 1.607
H -0.033 -3.327 -3.049
H 0.780 -3.573 -1.381
H -2.499 0.525 0.755
H -2.415 0.088 -0.951
H -2.297 1.798 -0.463
H 1.721 2.683 -0.029
H 2.894 1.607 1.692
H 1.550 0.471 1.864
H 1.318 2.187 2.286

Bond lengths, start to saddle to product (Å; atoms in order): S4–H13 1.34, 1.65, 3.43; C7–H13 2.51, 1.43, 1.09


C=C1OC(CC)=CC(C)O1 → C/C=C/C(=O)CC.C=C=O (retro-[4+2] cycloaddition)

Reactant (Å):
C 0.138 0.545 3.004
C 0.396 0.444 1.705
O 0.197 -0.747 1.054
C 0.047 -0.708 -0.311
C -0.163 -2.072 -0.870
C -1.478 -2.687 -0.396
C 0.054 0.443 -0.982
C 0.290 1.726 -0.257
C 1.177 2.686 -1.012
O 0.961 1.437 0.987
H 0.333 1.474 3.510
H -0.222 -0.312 3.548
H -0.144 -2.003 -1.957
H 0.672 -2.705 -0.564
H -1.507 -2.748 0.689
H -2.323 -2.083 -0.726
H -1.599 -3.693 -0.797
H -0.079 0.441 -2.054
H -0.657 2.217 -0.010
H 0.691 2.980 -1.940
H 2.129 2.213 -1.245
H 1.360 3.576 -0.413

Transition state (Å), 32 kcal/mol above it:
C 0.187 0.541 3.089
C 0.598 0.642 1.814
O -0.185 -0.499 1.017
C -0.010 -0.669 -0.249
C -0.075 -2.088 -0.722
C -1.359 -2.780 -0.271
C 0.270 0.399 -1.103
C 0.160 1.686 -0.631
C 0.712 2.868 -1.334
O 1.377 1.322 1.147
H 0.613 1.208 3.821
H -0.480 -0.250 3.382
H 0.011 -2.101 -1.808
H 0.789 -2.613 -0.309
H -1.436 -2.768 0.813
H -2.234 -2.280 -0.682
H -1.368 -3.815 -0.608
H 0.712 0.195 -2.068
H -0.547 1.882 0.163
H -0.096 3.462 -1.763
H 1.405 2.582 -2.121
H 1.231 3.498 -0.613

Product (Å), at 6 kcal/mol:
C -0.190 0.697 3.471
C 0.734 1.090 2.625
O -0.917 -0.288 0.647
C -0.346 -0.598 -0.384
C -0.238 -2.037 -0.829
C -0.899 -3.016 0.121
C 0.289 0.405 -1.268
C 0.193 1.714 -1.016
C 0.822 2.788 -1.832
O 1.561 1.446 1.891
H -0.068 0.920 4.516
H -1.037 0.161 3.079
H -0.668 -2.100 -1.834
H 0.826 -2.257 -0.954
H -0.447 -2.957 1.109
H -1.957 -2.794 0.233
H -0.797 -4.036 -0.248
H 0.842 0.042 -2.127
H -0.380 2.011 -0.145
H 0.067 3.483 -2.202
H 1.370 2.382 -2.679
H 1.511 3.366 -1.215

Changing bonds at start, saddle and product (Å; atoms numbered as listed): C2–O3 1.37, 1.60, 2.92; C8–O10 1.44, 2.18, 3.22


C[Br+]CO → C=[OH+].CBr (dissociation)

Reactant (Å):
C 1.067 -1.258 0.537
Br -0.491 -1.247 -0.646
H 0.992 -2.193 1.079
H 1.942 -1.207 -0.097
H 0.949 -0.397 1.186
C -0.704 0.931 -0.738
O -0.639 1.428 0.476
H 0.180 1.138 -1.326
H -1.656 0.944 -1.259
H -1.501 1.446 0.911

Transition state (Å), 10 kcal/mol above it:
C 1.006 -1.676 0.755
Br -0.676 -1.410 -0.200
H 0.862 -2.553 1.370
H 1.769 -1.831 0.004
H 1.193 -0.795 1.354
C -0.629 1.615 -0.995
O -0.783 1.835 0.224
H 0.199 2.135 -1.463
H -1.302 0.971 -1.547
H -1.497 1.295 0.623

Product (Å), at 2 kcal/mol:
C 0.603 -1.683 1.467
Br -0.983 -1.111 0.469
H 0.285 -2.563 2.009
H 1.373 -1.906 0.741
H 0.872 -0.874 2.133
C -0.397 1.742 -1.699
O -0.242 1.675 -0.473
H -0.197 2.699 -2.170
H -0.717 0.870 -2.266
H -0.458 0.736 -0.086

Bond lengths, start to saddle to product (Å; atoms in order): Br2–C6 2.19, 3.13, 3.63